Calculated relative energies of isomers, eV (electronic energies, gas phase; best shapes found)

isomer,energy
CC1=CC=NNC1(F)Cl,0.00
CC1=CC(Cl)NN=C1F,0.05 ± 0.03
CC1(Cl)C=CNN=C1F,0.11 ± 0.03
C[C@@]1(Cl)[C@@H]2CN=N[C@@]21F,1.22 ± 0.03

isomer,energy
CC(=O)OCCCO,0.00
C[C@@]1(O)OCC[C@@H]1O,0.19 ± 0.01
C[C@@]1(O)OCC[C@H]1O,0.23 ± 0.01
CC(=O)C(O)CCO,0.36 ± 0.01
C=C(O)C(O)CCO,1.00 ± 0.01
C[C@@]1(O)O[C@@H]1CCO,1.16 ± 0.01

isomer,energy
CCC1(CC)CSCC1(C)O,0.00
CCC(CC)CSCC(C)=O,0.23 ± 0.03
CCC(CC)(CSC)C(C)=O,0.27 ± 0.03
CCC(C)(CC)C(C)(O)C=S,0.77 ± 0.03

isomer,energy
C[N+]1([B-](F)(F)F)CCOC1=O,0.00
COC1=[N+]([B-](F)(F)F)CCO1,0.51 ± 0.03
COCCN(C#[O+])[B-](F)(F)F,1.04 ± 0.03
COCCN(B(F)F)C(=O)F,1.29 ± 0.03

isomer,energy
C/C(=C\O)[C@@]1(C)S[C@]1(C)O,0.00
C=C(O)S/C(C)=C(\C)CO,0.35 ± 0.03
C=C(O)S[C@@H](C)[C@]1(C)CO1,0.58 ± 0.03

isomer,energy
CC(=N)NCOC(=S)C=O,0.00
C/C(N)=N\COC(=S)C=O,0.04 ± 0.03
C/C(N)=N/COC(=S)C=O,0.12 ± 0.03
C=NC(C)(N)SC(=O)C=O,0.25 ± 0.03
C=C(N)NCOC(=S)C=O,0.51 ± 0.03
CC1(N)NCOC(=C=O)S1,0.65 ± 0.03